Computed reactions, easiest found (gas phase, no zero-point energy; products apart; closed-shell steps only; from a machine-learned potential)

**C[C@]1(F)CN[C@]1(C)F**
  CC1=NCC1(C)F.F   activation energy 44.1 ± 0.6 kcal/mol; reaction energy +15.8 ± 0.6 kcal/mol  (loss of hydrogen fluoride)
  C=C1NCC1(C)F.F   activation energy 44.6 ± 0.6 kcal/mol; reaction energy +21.4 ± 0.6 kcal/mol  (loss of hydrogen fluoride)
  CC1=CNC1(C)F.F   activation energy 74.3 ± 0.6 kcal/mol; reaction energy +23.1 ± 0.6 kcal/mol  (loss of hydrogen fluoride)
  C=C(F)C(C)(F)CN   activation energy 74.5 ± 0.6 kcal/mol; reaction energy +3.5 ± 0.6 kcal/mol

---

**S[C@H]1C[C@@H](Cl)[C@@H]1Cl**
  ClC1C[CH-][SH+]C1Cl   activation energy 59.8 ± 2.1 kcal/mol; reaction energy +43.4 ± 0.5 kcal/mol  ([1,2] shift of a group)
  Cl.SC1=CC(Cl)C1   activation energy 65.5 ± 0.5 kcal/mol; reaction energy +20.5 ± 0.5 kcal/mol  (loss of hydrogen chloride)
  Cl.S[C@H]1C=C[C@@H]1Cl   activation energy 67.6 ± 0.5 kcal/mol; reaction energy +23.7 ± 0.5 kcal/mol  (loss of hydrogen chloride)
  Cl.SC1CC=C1Cl   activation energy 68.3 ± 0.5 kcal/mol; reaction energy +22.7 ± 0.5 kcal/mol  (loss of hydrogen chloride)
  Cl.SC1C=C(Cl)C1   activation energy 68.8 ± 0.5 kcal/mol; reaction energy +22.7 ± 0.5 kcal/mol  (loss of hydrogen chloride)
  S=CCC(Cl)CCl   activation energy 70.8 ± 0.5 kcal/mol; reaction energy -0.8 ± 0.5 kcal/mol
  SCC/C(Cl)=C/Cl   activation energy 78.9 ± 2.1 kcal/mol; reaction energy +1.0 ± 0.5 kcal/mol

---

**BCCN=C=C=C**
  C=C=CN1BCC1   activation energy 18.7 ± 0.5 kcal/mol; reaction energy -43.6 ± 0.5 kcal/mol
  BC=C.C=CC#N   activation energy 23.1 ± 0.5 kcal/mol; reaction energy -22.8 ± 0.5 kcal/mol
  [BH3-]CC=[N+]=C=C=C   activation energy 23.2 ± 0.5 kcal/mol; reaction energy +21.8 ± 0.5 kcal/mol  ([1,3] hydrogen shift)